Calculated reactions, lowest barriers found (electronic energies, gas phase; products apart; from a machine-learned potential, ±2 kJ/mol)

COC(N)(N=N)NN

| product | barrier (kJ/mol) | reaction energy (kJ/mol) | kind |
|---|---|---|---|
| CO[C-]([NH3+])NN.N#N | 118 | 37 | loss of nitrogen |
| COC(N)([N-]N)[NH+]=N | 166 | 115 | [1,5] hydrogen shift |
| COC(N)(N=[NH2+])N[NH-] | 176 | 101 | [1,3] hydrogen shift |
| C=O.N/N=C(\N)NN | 180 | -1 | loss of formaldehyde |
| CO.N#N.N[C]NN | 193 | -71 |  |

C[C@H]1N[C@]1(C)N=C=S

| product | barrier (kJ/mol) | reaction energy (kJ/mol) | kind |
|---|---|---|---|
| CC1=NC1C.N#CS | 139 | 144 |  |
| CC1=NC(=S)NC1C | 166 | -110 | [1,3] shift of a group |
| C=C1NC1C.N#CS | 216 | 176 |  |
| CC(=N)/C(C)=N\C=S | 260 | 8 |  |
| CC/N=C(/C)N=C=S | 280 | -62 |  |